Easiest reactions found, calculated (gas phase, electronic energies; relative to separate molecules; products apart, ions in contact; closed-shell steps only)

product, reaction energy, barrier (kcal/mol)

From BrC1CNNC1.ClC1C=CC=C1
ClC1C=CC([NH+]2C=CCN2)C1.[Br-]	-17.5 ± 0.9	39.1 ± 0.8
Cl[C@H]1CC=C[C@@H]1[C@H]1NNC[C@@H]1Br	-24.0 ± 0.8	47.8 ± 2.2
Cl[C@H]1C=C[C@@H]([C@@H]2NNC[C@H]2Br)C1	-27.7 ± 0.8	77.4 ± 0.9

* * *

From C=C/C=C(/Cl)C(C)=S
CC1=C(Cl)C=CCS1	-19.7 ± 0.6	13.2 ± 0.6
C/C=C\C(Cl)=C1/CS1	+9.3 ± 0.6	50.6 ± 0.6
CC/C=C\C(Cl)=C=S	+9.2 ± 0.6	69.3 ± 0.6
S=C1CCCC=C1Cl	-21.3 ± 0.6	81.6 ± 0.6

* * *

From CC1=CC(=N)CCC1
CC1=C=C(N)CCC1	+42.8 ± 0.6	69.5 ± 0.6
CC1=CCCC(N)=C1	+4.0 ± 0.6	75.4 ± 0.6
C[C@H]1CC[C@H]2C(=N)[C@@H]12	+30.0 ± 0.6	89.2 ± 2.1
C=C(C)CCCC#N	+7.8 ± 0.6	105.5 ± 0.6

* * *

From N=C=CC/N=C\N
C=C=N.C=NC=N	+26.9 ± 0.5	47.5 ± 0.5

* * *

From O=C1N=C(Cl)N2CC1=N2
N#CC/N=C(/Cl)N=C=O	-106.5 ± 0.7	7.4 ± 2.1
C=C1N=NC(Cl)=NC1=O	-70.3 ± 0.8	13.1 ± 0.7
N#CCl.O=C=C1CN=N1	-20.1 ± 0.7	17.5 ± 0.6

* * *

From CSC(C)(CON)C(C)=C=S
C/C(C=S)=C(/C)CON.C=S	+23.0 ± 0.8	42.7 ± 0.8
CC#CS.CS/C(C)=C/ON	+33.3 ± 0.8	56.4 ± 0.8
CC(=C=S)/C(C)=C/ON.CS	+16.4 ± 0.8	59.1 ± 2.1
CSC(C)(C=O)C(C)=C=S.N	-34.0 ± 0.8	69.8 ± 0.8

* * *

From CC#C/C(C=S)=C\O
CC=C=C(C=O)C=S	+1.0 ± 0.6	38.8 ± 0.6

* * *

From C=C1CC1=C=O.FC1=C(Cl)NC1
C[C@]1([C@@]2(F)CN=C2Cl)CC1=C=O	-51.6 ± 0.8	19.6 ± 0.8
O=C1C2=C(C2)C[C@]2(F)CN[C@]12Cl	-43.5 ± 0.8	20.1 ± 0.8
O=C1C2=C(C2)C[C@]2(Cl)NC[C@]12F	-44.7 ± 0.8	26.4 ± 0.9

* * *

From C[C@H](N)[C@](C)(N)CCN
CC(N)CCN.CC=N	+20.1 ± 0.6	100.8 ± 0.6
CC(=N)CCN.CCN	+18.1 ± 0.6	102.0 ± 0.6

* * *

From NCC1(N=O)CCOC1
C=N.O/N=C1/CCOC1	+7.1 ± 0.6	34.1 ± 0.6
NC/[N+]([O-])=C1\CCOC1	-6.6 ± 0.6	44.5 ± 0.6
C=CC(CN)(CO)N=O	+7.8 ± 0.7	83.8 ± 0.6
NC[C@H]1COC[C@H]1N=O	+2.8 ± 0.6	86.7 ± 2.1

* * *

From N#CC1CCON1
CC=O.N#CC=N	-14.2 ± 0.5	64.8 ± 0.5
N#COCCC=N	-15.6 ± 0.5	65.8 ± 2.1
C=C(N)C#N.C=O	-10.6 ± 0.5	67.6 ± 0.5
C=CONC=C=N	+43.2 ± 0.5	88.9 ± 0.5

* * *

From C=C(C)C#CS.Cc1nc(=O)o[nH]1
CC1=C=C(S)C2(C)NOC(=O)N2C1	-8.5 ± 0.9	34.8 ± 0.9
CC1=C=C(S)C2(N=C(C)NO2)OC1	+18.0 ± 0.9	46.9 ± 0.9